Calculated start, saddle point and product (gas phase, electronic energies; ±0.6 kcal/mol)

C=C=C(C)OC(N)CC → C=CC(C)=O.CCC=N

Start (Å)
C -3.22 0.27 0.42
C -2.04 0.73 0.10
C -0.86 1.23 -0.20
C -0.62 2.69 -0.43
O 0.28 0.50 -0.36
C 0.17 -0.92 -0.15
N 0.02 -1.30 1.22
C 1.42 -1.53 -0.76
C 2.71 -1.11 -0.07
H -3.54 0.21 1.46
H -3.93 -0.06 -0.33
H -1.54 3.25 -0.31
H -0.22 2.85 -1.43
H 0.11 3.05 0.29
H -0.72 -1.26 -0.69
H -0.86 -0.96 1.59
H 0.77 -0.92 1.79
H 1.30 -2.61 -0.73
H 1.45 -1.23 -1.81
H 3.57 -1.53 -0.60
H 2.75 -1.48 0.95
H 2.81 -0.03 -0.06

Saddle point (Å), 33.5 kcal/mol above the start
C -3.23 0.47 0.37
C -1.91 0.61 0.33
C -0.93 1.12 -0.52
C -0.57 2.59 -0.42
O -0.16 0.37 -1.19
C 0.20 -1.47 -0.05
N -0.06 -1.06 1.16
C 1.56 -1.74 -0.57
C 2.68 -1.02 0.16
H -3.73 0.03 1.22
H -3.87 0.78 -0.45
H -1.44 3.19 -0.14
H -0.18 2.92 -1.38
H 0.20 2.74 0.33
H -0.65 -1.81 -0.62
H -0.99 -0.39 1.16
H 0.73 -0.69 1.67
H 1.71 -2.83 -0.53
H 1.55 -1.47 -1.63
H 3.64 -1.24 -0.31
H 2.76 -1.33 1.20
H 2.52 0.06 0.12

Product (Å), -11.7 kcal/mol from the start
C -2.65 1.68 1.00
C -1.72 0.91 0.44
C -0.95 1.30 -0.77
C -1.19 2.65 -1.39
O -0.13 0.53 -1.24
C 0.36 -2.27 0.28
N 0.05 -1.98 1.47
C 1.67 -2.07 -0.42
C 2.73 -1.37 0.41
H -3.18 1.35 1.88
H -2.90 2.66 0.61
H -2.24 2.75 -1.69
H -0.56 2.74 -2.27
H -0.97 3.44 -0.69
H -0.43 -2.72 -0.33
H -1.47 -0.07 0.84
H 0.85 -1.56 1.95
H 2.03 -3.05 -0.75
H 1.46 -1.50 -1.32
H 3.65 -1.25 -0.16
H 2.98 -1.94 1.31
H 2.39 -0.38 0.71

Bond lengths, start to saddle to product (Å; atoms in order): O5-C6 1.44, 2.20, 3.22; N7-H16 1.01, 1.15, 2.52; C2-H16 2.54, 1.59, 1.08